Lowest calculated barriers found (electronic energies, gas phase; reactants and products apart; closed-shell steps only)

Reactions of C=CN(O)C1CO1
1. C=CN(O)CC=O; reaction energy -77 ± 2 kJ/mol, activation energy 184 ± 2 kJ/mol
2. O=CCC/C=N/O; reaction energy -154 ± 2 kJ/mol, activation energy 191 ± 2 kJ/mol
3. OC/C=N/C1CO1; reaction energy -158 ± 2 kJ/mol, activation energy 212 ± 9 kJ/mol
4. C1CO1.C=CN=O; reaction energy 114 ± 9 kJ/mol, activation energy 420 ± 2 kJ/mol

---

Reactions of COn1[nH]nc(C)n(C)o1.N#C/N=C(\Cl)Br
1. COn1[nH]nc(CC(Cl)(Br)NC#N)n(C)o1; reaction energy -99 ± 5 kJ/mol, activation energy 356 ± 5 kJ/mol

---

Reactions of C=C(CC)OC(F)=S
1. C=C(CC)SC(=O)F; reaction energy -75 ± 2 kJ/mol, activation energy 178 ± 2 kJ/mol
2. C#CCC.O=C(F)S; reaction energy 79 ± 2 kJ/mol, activation energy 182 ± 2 kJ/mol
3. C=C=CC.O=C(F)S; reaction energy 76 ± 2 kJ/mol, activation energy 192 ± 2 kJ/mol
4. CCC(=O)CC(F)=S; reaction energy -48 ± 2 kJ/mol, activation energy 213 ± 2 kJ/mol
5. C=C(F)CC.O=C=S; reaction energy -79 ± 2 kJ/mol, activation energy 248 ± 2 kJ/mol
6. C=C1CCC(F)(S)O1; reaction energy -41 ± 2 kJ/mol, activation energy 297 ± 2 kJ/mol

---

Reactions of CC/C(=N/C)C(=O)CN(C)C
1. C=N/C(CC)=C(\O)CN(C)C; reaction energy 4 ± 3 kJ/mol, activation energy 162 ± 3 kJ/mol

---

Reactions of CCC(F)C/N=C(\C)O
1. CCC(F)CNC(C)=O; reaction energy -57 ± 3 kJ/mol, activation energy 134 ± 3 kJ/mol
2. C/C=C/C/N=C(\C)O.F; reaction energy 70 ± 3 kJ/mol, activation energy 249 ± 3 kJ/mol
3. CC/C=C/N=C(\C)O.F; reaction energy 50 ± 3 kJ/mol, activation energy 252 ± 3 kJ/mol
4. C/C=C/F.C=NC(C)O; reaction energy 174 ± 3 kJ/mol, activation energy 303 ± 3 kJ/mol
5. C=NC(=C)O.CCCF; reaction energy 159 ± 3 kJ/mol, activation energy 361 ± 3 kJ/mol

---

Reactions of CC1(CF)CCC(=O)C1(C)C
1. C=C(CF)CCC(O)=C(C)C; reaction energy 128 ± 3 kJ/mol, activation energy 294 ± 3 kJ/mol
2. CC(C)=C(O)CC/C(C)=C/F; reaction energy 119 ± 3 kJ/mol, activation energy 300 ± 3 kJ/mol
3. CC(C)=C(O)CC/C(C)=C\F; reaction energy 117 ± 3 kJ/mol, activation energy 311 ± 3 kJ/mol
4. CC1(F)CCCC(=O)C1(C)C; reaction energy -30 ± 3 kJ/mol, activation energy 337 ± 3 kJ/mol
5. CC1=CCC(=O)C1(C)C.CF; reaction energy 91 ± 3 kJ/mol, activation energy 387 ± 9 kJ/mol